Computed activation energies (gas phase, electronic energies; relative to separate molecules; machine-learned potential, ±0.7 kcal/mol)

From C/C(N)=C(\O)P.CO[SiH2]N

| product | barrier (kcal/mol) | kind |
|---|---|---|
| CO[Si@H](N)[C@](O)(P)[C@H](C)N | 40 | addition |
| CO[SiH2]N[C@](C)(N)[C@H](O)P | 41 | addition |
| CO[SiH2]N[C@](O)(P)[C@H](C)N | 65 | addition |